Addition, calculated (gas phase, electronic energies; relative to separate molecules; closed-shell steps only)

reaction energy in kcal/mol
C/C=C1/NN1C.FC#COCP>>CC(C1=NN1C)/C(F)=C/OCP  -64.7 ± 0.9
C=CC(=N)CF.CNC(F)N=O>>C=CC(N)(CF)O/N=C(/F)NC  -32.7 ± 0.8
C=C(C)c1cnon1.CN(S)C#CN>>C=C(C)C1(C(=C=N)N(C)S)C=NON1  -1.6 ± 1.0
C=C(N)S.C=CC(N)=C=O>>CC(CC(=N)S)C(N)=C=O  -28.1 ± 0.7
C/C=C(\O)N=S.CNCS>>CC(CNCS)/C(O)=N\S  -34.1 ± 2.1
CC1(F)C=C1N.COC1=CSN1C=O>>CO[C@@]1([C@H]2C(=N)[C@]2(C)F)CSN1C=O  -28.8 ± 1.0
O=C[S+]1[BH2-]C1.OCN(F)Cl>>OC(OCN(F)Cl)[S+]1[BH2-]C1  -4.0 ± 0.7
CC/C(Cl)=C/F.FC1N=CCO1>>CC[C@@](Cl)(CF)[C@@H]1COC(F)=N1  -30.8 ± 0.8
C=C=C=NO.ClOC1CO1>>C=C([C]NO)C1(OCl)CO1  -16.4 ± 0.7
C#CCCNO.CCOCPN>>C=C(CCNO)C(OCC)PN  -38.9 ± 0.8